Calculated reactions, lowest barriers found (gas phase, electronic energies; products apart; ±2 kJ/mol)

# CO/C(C)=C/C(N)N

| product | barrier (kJ/mol) | reaction energy (kJ/mol) |
|---|---|---|
| C=C(/C=C/N)OC.N | 216 | 40 |
| CO/C(C)=[C-]/C(N)[NH3+] | 278 | 269 |
| CC(=O)C(C)C(N)N | 312 | -103 |